Computed reactions, easiest found (gas phase, electronic energies; reactants and products apart)

From C/N=C(/NC(C)C)C(C)C
- CN/C(=N/C(C)C)C(C)C: activation energy 191 ± 3 kJ/mol, ΔE = -4 ± 3 kJ/mol
- C[N-]C([NH2+]C(C)C)=C(C)C: activation energy 315 ± 3 kJ/mol, ΔE = 212 ± 3 kJ/mol
- CC(C)NC(C)C.[C-]#[N+]C: activation energy 424 ± 3 kJ/mol, ΔE = 134 ± 3 kJ/mol


From COC1C=C1C.O=C1CSC1O
- COC1=C(C)[C@H]1[C@]1(O)CS[C@H]1O: activation energy 152 ± 4 kJ/mol, ΔE = -66 ± 4 kJ/mol
- CO[C@H]1[C@@H]2[C@H](O)SCC(=O)[C@@]21C: activation energy 214 ± 4 kJ/mol, ΔE = -253 ± 4 kJ/mol


From C=C(CPF)C(C)O
- C[C@H](O)[C@@]1(C)CP1F: activation energy 184 ± 2 kJ/mol, ΔE = -24 ± 2 kJ/mol
- CC(O)C1CP(F)C1: activation energy 197 ± 2 kJ/mol, ΔE = -40 ± 2 kJ/mol
- C=C(C=P)C(C)O.F: activation energy 267 ± 2 kJ/mol, ΔE = 139 ± 2 kJ/mol
- C[C@H]1O[C@@]1(C)CPF: activation energy 284 ± 2 kJ/mol, ΔE = 32 ± 2 kJ/mol
- C=CC(=C)CPF.O: activation energy 290 ± 2 kJ/mol, ΔE = 49 ± 2 kJ/mol
- C=CCPF.CC=O: activation energy 373 ± 2 kJ/mol, ΔE = 66 ± 2 kJ/mol
- C.C=C(C=O)CPF: activation energy 376 ± 2 kJ/mol, ΔE = 31 ± 2 kJ/mol


From CO[C@H]1CC(=S)[C@H]1C
- C/C=C\OC.C=C=S: activation energy 158 ± 2 kJ/mol, ΔE = 106 ± 2 kJ/mol
- C=COC.CC=C=S: activation energy 178 ± 2 kJ/mol, ΔE = 99 ± 2 kJ/mol
- C=C(S)/C(C)=C/OC: activation energy 204 ± 9 kJ/mol, ΔE = -9 ± 2 kJ/mol
- COC1CC(S)=C1C: activation energy 222 ± 2 kJ/mol, ΔE = 11 ± 2 kJ/mol